Computed reactant, transition state and product (gas phase, electronic energies; ±1.4 kcal/mol)

C=C1[C@@H]2N1CO[C@]2(O)C#N → N#C[C@@]1(O)OCN=C2C[C@H]21 ([1,3] shift of a group)

16
reactant, positions in Å
C -2.47 -0.01 -0.44
C -1.25 0.48 -0.40
C -0.10 0.98 0.31
N -0.14 0.83 -1.18
C 0.76 -0.28 -1.46
O 0.94 -1.02 -0.24
C 0.84 -0.10 0.81
O 2.05 0.53 1.11
C 0.33 -0.84 1.98
N -0.07 -1.39 2.92
H -2.91 -0.33 -1.37
H -3.05 -0.09 0.47
H 0.00 1.97 0.74
H 1.71 0.13 -1.79
H 0.34 -0.96 -2.19
H 2.68 -0.14 1.40

16
transition state, 40.9 kcal/mol above the reactant
C -2.54 0.56 -0.39
C -1.19 0.46 -0.47
C -0.22 0.79 0.59
N -0.54 0.22 -1.63
C 0.75 -0.39 -1.49
O 0.95 -1.08 -0.26
C 0.83 -0.24 0.86
O 2.02 0.43 1.16
C 0.44 -1.14 1.98
N 0.14 -1.81 2.88
H -3.14 0.47 -1.29
H -3.02 0.71 0.56
H 0.10 1.82 0.69
H 1.54 0.36 -1.65
H 0.84 -1.15 -2.26
H 2.69 -0.23 1.36

16
product, 7.3 kcal/mol relative to the reactant
C -1.93 0.71 0.21
C -0.97 0.71 -0.87
C -0.37 0.81 0.45
N -0.60 0.09 -1.91
C 0.80 -0.27 -1.69
O 0.88 -1.06 -0.49
C 0.58 -0.35 0.70
O 1.73 0.22 1.25
C -0.01 -1.36 1.62
N -0.50 -2.10 2.36
H -2.46 -0.21 0.40
H -2.43 1.62 0.50
H -0.04 1.74 0.88
H 1.44 0.61 -1.60
H 1.16 -0.93 -2.47
H 2.39 -0.48 1.32

Bond lengths, start to saddle to product (Å; atoms in order): C3–N4 1.50, 2.32, 2.48; C1–C3 2.68, 2.54, 1.58